Calculated reactions (electronic energies, gas phase; reactants and products apart; closed-shell steps only)

COC(=O)/[CH:1]=C\C=[O:2].[FH:3]>>COC(=O)[CH:1](/C=C\[OH:2])[F:3]
broken F3–H4; formed C1–F3, O2–H4
barrier 1.20 ± 0.03 eV, ΔE -0.21 ± 0.03 eV

CO[C:1](/C=C\C=O)=[O:2].[FH:3]>>CO[C:1](/C=C\C=O)([OH:2])[F:3]
broken F3–H4; formed C1–F3, O2–H4
barrier 1.59 ± 0.03 eV, ΔE 0.11 ± 0.03 eV

COC(=O)/C=C\[CH:1]=[O:2].[FH:3]>>COC(=O)/C=C\[CH:1]([OH:2])[F:3]
broken F3–H4; formed C1–F3, O2–H4
barrier 1.60 ± 0.03 eV, ΔE -0.44 ± 0.03 eV

C[O:2][C:1](=O)/C=C\C=O.[FH:3]>>C[OH:2].O=C/C=C\[C:1](=O)[F:3]
broken C1–O2, F3–H4; formed C1–F3, O2–H4
barrier 1.78 ± 0.03 eV, ΔE 0.56 ± 0.03 eV

COC(=O)/[CH:2]=[CH:1]\C=O.[FH:3]>>COC(=O)[CH2:2][CH:1](C=O)[F:3]
broken F3–H4; formed C1–F3, C2–H4
barrier 2.12 ± 0.03 eV, ΔE -0.53 ± 0.03 eV

COC(=O)/[CH:2]=[CH:1]\C=O.[FH:3]>>COC(=O)[CH:2]([CH2:1]C=O)[F:3]
broken F3–H4; formed C1–H4, C2–F3
barrier 2.30 ± 0.03 eV, ΔE -0.42 ± 0.03 eV

CO[C:1](/C=C/c1cccs1)=[O:2].[FH:3]>>CO[C:1](/C=C/c1cccs1)([OH:2])[F:3]
broken F3–H4; formed C1–F3, O2–H4
barrier 1.37 ± 0.04 eV, ΔE 0.26 ± 0.04 eV

COC(=O)/[CH:2]=[CH:1]/c1cccs1.[FH:3]>>COC(=O)[CH2:2][CH:1](c1cccs1)[F:3]
broken F3–H4; formed C1–F3, C2–H4
barrier 1.97 ± 0.04 eV, ΔE -0.35 ± 0.04 eV

COC(=O)/[CH:1]=C/c1scc[cH:2]1.[FH:3]>>COC(=O)[CH2:1]/C=C1/SC=C[CH:2]1[F:3]
broken F3–H4; formed C1–H4, C2–F3
barrier 2.28 ± 0.04 eV, ΔE 0.51 ± 0.04 eV

COC(=O)/C=C/c1c[cH:1][cH:2]s1.[FH:3]>>COC(=O)/C=C/C1=C[CH2:1][CH:2]([F:3])S1
broken F3–H4; formed C1–H4, C2–F3
barrier 2.48 ± 0.04 eV, ΔE 0.22 ± 0.04 eV

COC(=O)/[CH:2]=[CH:1]/c1cccs1.[FH:3]>>COC(=O)[CH:2]([CH2:1]c1cccs1)[F:3]
broken F3–H4; formed C1–H4, C2–F3
barrier 2.49 ± 0.04 eV, ΔE -0.21 ± 0.04 eV

C=CC/C=C/[C:1](=O)[O:2]C.[FH:3]>>C=CC/C=C/[C:1](=O)[F:3].C[OH:2]
broken C1–O2, F3–H4; formed C1–F3, O2–H4
barrier 1.79 ± 0.03 eV, ΔE 0.44 ± 0.03 eV

C=CC/[CH:1]=[CH:2]/C(=O)OC.[FH:3]>>C=CC[CH:1]([CH2:2]C(=O)OC)[F:3]
broken F3–H4; formed C1–F3, C2–H4
barrier 1.95 ± 0.03 eV, ΔE -0.56 ± 0.03 eV

COC(=O)/C=C/C[CH:1]=[CH2:2].[FH:3]>>COC(=O)/C=C/C[CH:1]([CH3:2])[F:3]
broken F3–H4; formed C1–F3, C2–H4
barrier 1.96 ± 0.03 eV, ΔE -0.74 ± 0.03 eV

C=CC/C=[CH:1]/[C:2](=O)OC.[FH:3]>>C=CCC=[CH2:1].CO[C:2](=O)[F:3]
broken C1–C2, F3–H4; formed C1–H4, C2–F3
barrier 3.31 ± 0.03 eV, ΔE 0.35 ± 0.03 eV

COC(/C=[CH:1]/[Si](C)(C)C)=[O:2].[FH:3]>>CO/C(=C/[CH:1]([Si](C)(C)C)[F:3])[OH:2]
broken F3–H4; formed C1–F3, O2–H4
barrier 1.18 ± 0.03 eV, ΔE 0.68 ± 0.03 eV

COC(=O)/[CH:2]=[CH:1]/[Si](C)(C)C.[FH:3]>>COC(=O)[CH2:2][CH:1]([Si](C)(C)C)[F:3]
broken F3–H4; formed C1–F3, C2–H4
barrier 1.93 ± 0.03 eV, ΔE -0.35 ± 0.03 eV

COC(=O)/[CH:2]=[CH:1]/[Si](C)(C)C.[FH:3]>>COC(=O)[CH:2]([CH2:1][Si](C)(C)C)[F:3]
broken F3–H4; formed C1–H4, C2–F3
barrier 2.13 ± 0.03 eV, ΔE -0.44 ± 0.03 eV

COC(/C=[CH:1]\CCl)=[O:2].[FH:3]>>CO/C(=C/[CH:1](CCl)[F:3])[OH:2]
broken F3–H4; formed C1–F3, O2–H4
barrier 1.23 ± 0.03 eV, ΔE 0.53 ± 0.03 eV

CO[C:1](/C=C\CCl)=[O:2].[FH:3]>>CO[C:1](/C=C\CCl)([OH:2])[F:3]
broken F3–H4; formed C1–F3, O2–H4
barrier 1.47 ± 0.03 eV, ΔE 0.24 ± 0.03 eV

C[O:2][C:1](=O)/C=C\CCl.[FH:3]>>C[OH:2].O=[C:1](/C=C\CCl)[F:3]
broken C1–O2, F3–H4; formed C1–F3, O2–H4
barrier 1.71 ± 0.03 eV, ΔE 0.48 ± 0.03 eV

COC(=O)/[CH:1]=[CH:2]\CCl.[FH:3]>>COC(=O)[CH2:1][CH:2](CCl)[F:3]
broken F3–H4; formed C1–H4, C2–F3
barrier 1.97 ± 0.03 eV, ΔE -0.64 ± 0.03 eV

COC(=O)/[CH:1]=[CH:2]\CCl.[FH:3]>>COC(=O)[CH:1]([CH2:2]CCl)[F:3]
broken F3–H4; formed C1–F3, C2–H4
barrier 2.41 ± 0.03 eV, ΔE -0.46 ± 0.03 eV

COC(/C=[CH:1]/SC)=[O:2].[FH:3]>>CO/C(=C/[CH:1](SC)[F:3])[OH:2]
broken F3–H4; formed C1–F3, O2–H4
barrier 1.09 ± 0.03 eV, ΔE 0.63 ± 0.03 eV

CO[C:1](/C=C/SC)=[O:2].[FH:3]>>CO[C:1](/C=C/SC)([OH:2])[F:3]
broken F3–H4; formed C1–F3, O2–H4
barrier 1.45 ± 0.03 eV, ΔE 0.31 ± 0.03 eV

COC(=O)/[CH:2]=[CH:1]/SC.[FH:3]>>COC(=O)[CH2:2][CH:1](SC)[F:3]
broken F3–H4; formed C1–F3, C2–H4
barrier 1.78 ± 0.03 eV, ΔE -0.44 ± 0.03 eV

COC(=O)/[CH:2]=[CH:1]/SC.[FH:3]>>COC(=O)[CH:2]([CH2:1]SC)[F:3]
broken F3–H4; formed C1–H4, C2–F3
barrier 2.49 ± 0.03 eV, ΔE -0.24 ± 0.03 eV

CS/C=C/C(=O)[O:1][CH3:2].[FH:3]>>CS/C=C/C(=O)[OH:1].[CH3:2][F:3]
broken O1–C2, F3–H4; formed O1–H4, C2–F3
barrier 3.08 ± 0.03 eV, ΔE 0.15 ± 0.03 eV

COC(=O)/C=C/[C:1](OC)=[O:2].[FH:3]>>COC(=O)/C=C/[C:1](OC)([OH:2])[F:3]
broken F3–H4; formed C1–F3, O2–H4
barrier 1.48 ± 0.03 eV, ΔE 0.21 ± 0.03 eV

COC(=O)/[CH:1]=[CH:2]/C(=O)OC.[FH:3]>>COC(=O)[CH:1]([CH2:2]C(=O)OC)[F:3]
broken F3–H4; formed C1–F3, C2–H4
barrier 2.25 ± 0.03 eV, ΔE -0.40 ± 0.03 eV

CO[C:1](/C=C/NC(C)=O)=[O:2].[FH:3]>>CO[C:1](/C=C/NC(C)=O)([OH:2])[F:3]
broken F3–H4; formed C1–F3, O2–H4
barrier 1.41 ± 0.03 eV, ΔE 0.27 ± 0.03 eV

COC(=O)/[CH:2]=[CH:1]/NC(C)=O.[FH:3]>>COC(=O)[CH2:2][CH:1](NC(C)=O)[F:3]
broken F3–H4; formed C1–F3, C2–H4
barrier 1.71 ± 0.03 eV, ΔE -0.51 ± 0.03 eV

COC(/C=[CH:1]/C(C)(C)C)=[O:2].[FH:3]>>CO/C(=C/[CH:1](C(C)(C)C)[F:3])[OH:2]
broken F3–H4; formed C1–F3, O2–H4
barrier 1.16 ± 0.03 eV, ΔE 0.51 ± 0.03 eV

CO[C:1](/C=C/C(C)(C)C)=[O:2].[FH:3]>>CO[C:1](/C=C/C(C)(C)C)([OH:2])[F:3]
broken F3–H4; formed C1–F3, O2–H4
barrier 1.38 ± 0.03 eV, ΔE 0.26 ± 0.03 eV

COC(=O)/[CH:2]=[CH:1]/C(C)(C)C.[FH:3]>>COC(=O)[CH:2]([CH2:1]C(C)(C)C)[F:3]
broken F3–H4; formed C1–H4, C2–F3
barrier 2.38 ± 0.03 eV, ΔE -0.29 ± 0.03 eV

COC(/C=[CH:1]/Cl)=[O:2].[FH:3]>>CO/C(=C/[CH:1](Cl)[F:3])[OH:2]
broken F3–H4; formed C1–F3, O2–H4
barrier 1.25 ± 0.03 eV, ΔE 0.44 ± 0.02 eV

COC(=O)/[CH:2]=[CH:1]/Cl.[FH:3]>>COC(=O)[CH2:2][CH:1](Cl)[F:3]
broken F3–H4; formed C1–F3, C2–H4
barrier 2.14 ± 0.02 eV, ΔE -0.58 ± 0.02 eV

COC(=O)/[CH:2]=[CH:1]/Cl.[FH:3]>>COC(=O)[CH:2]([CH2:1]Cl)[F:3]
broken F3–H4; formed C1–H4, C2–F3
barrier 2.52 ± 0.02 eV, ΔE -0.36 ± 0.02 eV

CO[C:1](/C=C/C1CCC1)=[O:2].[FH:3]>>CO[C:1](/C=C/C1CCC1)([OH:2])[F:3]
broken F3–H4; formed C1–F3, O2–H4
barrier 1.44 ± 0.03 eV, ΔE 0.27 ± 0.03 eV

COC(=O)/[CH:2]=[CH:1]/C1CCC1.[FH:3]>>COC(=O)[CH2:2][CH:1](C1CCC1)[F:3]
broken F3–H4; formed C1–F3, C2–H4
barrier 1.87 ± 0.03 eV, ΔE -0.55 ± 0.03 eV

COC(=O)/[CH:2]=[CH:1]/c1ccc(C(F)(F)F)cc1.O[OH:3]>>COC(=O)[CH:2]([CH2:1]c1ccc(C(F)(F)F)cc1)[O:3]O
broken O3–H4; formed C1–H4, C2–O3
barrier 2.17 ± 0.06 eV, ΔE -0.61 ± 0.05 eV